[R]CS(=O)(=O)Cl with pyrrole (addition): calculated barriers for 7 substituents R (electronic energies, gas phase; relative to separate molecules; closed-shell steps only; lowest routes found; machine-learned potential, ±0.9 kcal/mol)

R = acetyl: CC(=O)CS(=O)(=O)Cl.c1cc[nH]c1 → CC(=O)CS(=O)(O)(Cl)n1cccc1

barrier, reaction energy (kcal/mol)
R = cyanomethyl, 57.2, +41.5
R = acetyl, 61.9, +45.7
R = cyclopropyl, 53.7, +41.1
R = carbamoyl, 53.1, +44.2
R = mercapto, 52.2, +40.4
R = 4-(trifluoromethyl)phenyl, 54.0, +39.9
R = dimethylphosphino, 52.4, +39.4